Isomers, calculated energies in kcal/mol (gas phase, no zero-point energy; best shapes found; ±0.4 kcal/mol)

isomer,energy
C/N=C1\SC1=O,0.0
CN1C(=O)C1=S,5.6
C/N=C(/[O-])C#[S+],34.0